Computed reactions and their energies (gas phase, electronic energies; reactants and products apart; closed-shell steps only; ±0.6 kcal/mol)

C=CCOC(C=S)CC

| product | reaction energy (kcal/mol) |
|---|---|
| CCC1CSCC=CO1 | -20.1 |
| C=CC=O.CC/C=C/S | 2.9 |
| CC[C@@H]1OC=CC[C@H]1S | -27.3 |
| CC[C@@H]1OC[C@H](C)C1=S | -26.8 |

* * *

C1=NCCN1.CCBC=C=S

| product | reaction energy (kcal/mol) |
|---|---|
| CCB/C=C(/[S-])N1C=[NH+]CC1 | -10.4 |
| CCB/C=C(\S)N1C=NCC1 | -16.4 |
| CCB/C=C(\S)C1N=CCN1 | -11.1 |
| CCB/C=C\SN1C=NCC1 | -4.6 |

* * *

N/C(=C\F)CO.N=C/C=C(\S)Cl

| product | reaction energy (kcal/mol) |
|---|---|
| N/C=C\C(S)(Cl)N/C(=C\F)CO | -10.6 |

* * *

CCC1=CN=NCC1C

| product | reaction energy (kcal/mol) |
|---|---|
| CC[C@@H]1C=NN=C[C@H]1C | -4.3 |
| CC[C@@H]1C=NN=C[C@@H]1C | -3.9 |
| CCC1=C(C)CNN=C1 | -9.1 |
| C=N/N=C\C(=C/C)CC | 12.9 |
| CC[C@@]12CN1N=C[C@H]2C | 7.3 |
| CC[C@@H]1C=NN2C[C@]12C | 7.2 |

* * *

O=C=C(C[SiH3])OS

| product | reaction energy (kcal/mol) |
|---|---|
| O=C/C(C[SiH3])=[O+]\[S-] | 6.7 |
| O=CC1(OS)C[SiH2]1 | -1.7 |
| O=C=C1C[SiH2]SO1.[H][H] | -2.3 |

* * *

N#CC1=NCC1=O

| product | reaction energy (kcal/mol) |
|---|---|
| C=N[C]C#N.[C-]#[O+] | 32.3 |
| C=C=O.N#CC#N | 3.8 |
| N#CC1=N[C@@H]2O[C@H]12 | 40.9 |
| N#C[C@@]12N=C[C@@H]1O2 | 43.3 |
| N#CC1=NC=C1O | 41.6 |
| N#CC1=C(O)C=N1 | 36.9 |
| N=C=C1N=CC1=O | 25.9 |

* * *

C=NC1OCP1.CC(C)=C=NN

| product | reaction energy (kcal/mol) |
|---|---|
| C=NC1OCP1C(NN)=C(C)C | -29.9 |

* * *

C=NC1(CC#CO)CC1

| product | reaction energy (kcal/mol) |
|---|---|
| C=NC1(CC=C=O)CC1 | -28.6 |
| C=C=C(O)CC(=C)N=C | -18.1 |